Isomers, calculated energies in kcal/mol (gas phase, no zero-point energy; best shapes found; from a machine-learned potential, ±0.8 kcal/mol)

isomer,energy
CC/C(=C\N)c1cc(F)no1,0.0
CC/C(C#CC(F)N=O)=C\N,63.4
NCC1(C#CC(F)N=O)CC1,78.8
CCC1=C=C2[C@H](F)N2O[C@H]1N,99.6